Easiest reactions found, calculated (gas phase, electronic energies; products apart; closed-shell steps only; from a machine-learned potential, ±0.6 kcal/mol)

Reactant: O=C/C(=C\O)C(O)CBr
Product: O/C=C1/[C@@H](O)CO[C@@H]1Br
Barrier: 52 kcal/mol
Reaction energy: +7 kcal/mol

Reactant: O=C/C(=C\O)C(O)CBr
Product: O=CC(C=O)C(O)CBr
Barrier: 61 kcal/mol
Reaction energy: +4 kcal/mol

Reactant: O=C/C(=C\O)C(O)CBr
Product: O.O=CC(/C=C\Br)=C\O
Barrier: 71 kcal/mol
Reaction energy: +13 kcal/mol

Reactant: O=C/C(=C\O)C(O)CBr
Product: O=C/C=C\O.O=CCBr
Barrier: 80 kcal/mol
Reaction energy: +25 kcal/mol

Reactant: O=C/C(=C\O)C(O)CBr
Product: CBr.O=CC(C=O)=CO
Barrier: 85 kcal/mol
Reaction energy: +9 kcal/mol

---

Reactant: C=C(N)CC(OC)SC
Product: COC(CC(C)=N)SC
Barrier: 65 kcal/mol
Reaction energy: -2 kcal/mol

Reactant: C=C(N)CC(OC)SC
Product: [CH-]=C([NH3+])CC(OC)SC
Barrier: 79 kcal/mol
Reaction energy: +74 kcal/mol

Reactant: C=C(N)CC(OC)SC
Product: C=C(N)CC=O.CSC
Barrier: 93 kcal/mol
Reaction energy: +6 kcal/mol